Lowest calculated barriers found (electronic energies, gas phase; reactants and products apart; ±0.4 kcal/mol)

COO.O=CCCC(=O)O
- COOC(O)(O)CCC=O: ΔE = -4.6 kcal/mol, activation energy 37.6 kcal/mol  (addition)
- COOC(=O)CCC=O.O: ΔE = -1.2 kcal/mol, activation energy 46.8 kcal/mol
- CCC(=O)O.COOC=O: ΔE = -9.5 kcal/mol, activation energy 65.8 kcal/mol